[R]COC(C)=O with silane (addition): calculated barriers against R (gas phase, electronic energies; relative to separate molecules; lowest routes found)

R = 2-oxopropyl: CC(=O)CCOC(C)=O.[SiH4] → CC(=O)CCOC(C)O[SiH3]

barrier, kcal/mol
CCOC(C)=O.[SiH4] → CCOC(C)O[SiH3]: 39.3 ± 0.5
COC(C)=O.[SiH4] → COC(C)O[SiH3]: 39.5 ± 0.5
C=CCOC(C)=O.[SiH4] → C=CCOC(C)O[SiH3]: 39.5 ± 0.6
CC(=O)OCc1ccc(F)cc1.[SiH4] → CC(O[SiH3])OCc1ccc(F)cc1: 40.3 ± 0.9
CC(=O)OCC(F)(F)F.[SiH4] → CC(O[SiH3])OCC(F)(F)F: 40.4 ± 0.7
CC(=O)OCCCO.[SiH4] → CC(O[SiH3])OCCCO: 40.6 ± 0.7
CC(=O)CCOC(C)=O.[SiH4] → CC(=O)CCOC(C)O[SiH3]: 41.0 ± 0.7
CC(=O)OCS.[SiH4] → CC(O[SiH3])OCS: 42.0 ± 0.5
CSCOC(C)=O.[SiH4] → CSCOC(C)O[SiH3]: 43.4 ± 0.6